Calculated relative energies of isomers, kcal/mol (gas phase, electronic energies; best shapes found; from a machine-learned potential, ±0.7 kcal/mol)

isomer,energy
CC(C)(C)C(Cl)C[N+](=O)[O-],0
CC(C)(C)C(Cl)CON=O,2
CC(C)(C)C(CCl)[N+](=O)[O-],2
CC(C)(C)C(Cl)/C=[N+](\[O-])O,11

isomer,energy
COCC(=O)OC(C)=O,0
CO/C=C(/O)OC(C)=O,18
C=C(O)O/C(O)=C\OC,44